Loss of methylamine: 9 computed examples (electronic energies, gas phase; products apart; closed-shell steps only; ±3 kJ/mol)

barrier, reaction energy in kJ/mol
- CCC(C)(NC)OCCl → C/C=C(/C)OCCl.CN: 302, 101
- N=C(CN)C1=CC1 → CN.N#CC1=CC1: 393, 55
- CNSCNOC(N)OC → CN.COC(N)ONC=S: 234, 11
- C/C(CCN)=C(/N)O → C=C(C)C(=N)O.CN: 308, 48
- CCSC(C)(S)CN → CCSC(C)=S.CN: 297, 52
- CCOC(C)C(=S)NC → CC1OCCC1=S.CN: 348, 97
- C=C(C)/C(C)=C(\O)CN → C=C(C)C(C)=C=O.CN: 415, 75
- CN(CN)C1NC=C(F)C1=N → C=NC1NC=C(F)C1=N.CN: 312, 79
- CCCC(=N)C(=N)NC → CCCC(=N)C#N.CN: 284, 89